Addition: 15 computed examples (gas phase, no zero-point energy; relative to separate molecules; closed-shell steps only; from a machine-learned potential)

barrier in kcal/mol
C=C=C[Si](C)(C)C.C=CO | C=C(CC=O)C[Si](C)(C)C | 24.0 ± 0.7
C=C=Cc1ccc(N)cc1.O | C=C(O)Cc1ccc(N)cc1 | 55.7 ± 0.8
C=C=Cc1ccc(Cl)cc1.F | C/C(F)=C\c1ccc(Cl)cc1 | 47.4 ± 0.8
C=C=Cc1cccs1.S | C=C=CC1=CC(S)CS1 | 46.7 ± 2.1
C=C=CP(C)C.S | C=CC(S)P(C)C | 40.7 ± 2.1
C=C=C.c1ccoc1 | C=C=CC1C=CCO1 | 54.4 ± 0.3
C=C=CF.C=CO | O=CCC/C=C\F | 24.3 ± 0.5
C=C=CS.c1c[nH]cn1 | C=C(C=S)C1CNC=N1 | 28.9 ± 0.7
C=C=C.CBC | C=CCB(C)C | 2.8 ± 0.4
C=C=CNC(C)=O.NO | CC(=O)N/C=C(/C)ON | 48.5 ± 0.6
C=C=CSC.c1ccncc1 | C=C=C(SC)C1C=CCC=N1 | 56.3 ± 0.8
C#C/C(O)=N/C.CN(N)CBr | C#CC(O)(NC)NN(C)CBr | 48.3 ± 0.8
C=C=Cc1cccs1.S | C=C/C=C1/SC=CC1S | 27.9 ± 2.1
C=C=CCC(C)=O.C=CO | C=CO/C(C)=C/CC(C)=O | 50.5 ± 0.4
C1=CCC=C1.C=C=C | C=CCC1C=CC=C1 | 31.9 ± 0.3